Calculated reaction energies (gas phase, electronic energies; reactants and products apart; closed-shell steps only)

Reactions of CCCNCC(C)N=O
1. C/C=N/O.C=NCCC; reaction energy 4.2 ± 0.6 kcal/mol
2. CCC/N=C/C(C)NO; reaction energy -10.6 ± 0.6 kcal/mol
3. CCC/[NH+]=C\C(C)N[O-]; reaction energy 19.4 ± 0.6 kcal/mol
4. CCCNC/C(C)=N\O; reaction energy -16.8 ± 0.6 kcal/mol
5. CCCNCCCN=O; reaction energy 2.6 ± 0.6 kcal/mol

Reactions of C/N=C1/CC1(F)C(C)=C=O
1. C=C1C(F)=C(C)C(=O)N1C; reaction energy -65.8 ± 0.7 kcal/mol
2. C=C(F)C(C)=C=O.[C-]#[N+]C; reaction energy -3.7 ± 0.7 kcal/mol
3. C/N=C1C=C/1C(C)=C=O.F; reaction energy 16.2 ± 0.7 kcal/mol
4. C[C@H]1C(=O)CN=C2C[C@]21F; reaction energy -12.2 ± 0.7 kcal/mol

Reactions of O=C(O)C(S)NCCO
1. O=C(O)C([S-])[NH2+]CCO; reaction energy 18.1 ± 0.6 kcal/mol
2. OCCNC1SC1(O)O; reaction energy 22.3 ± 0.6 kcal/mol
3. O.O=C1SC1NCCO; reaction energy 30.9 ± 0.6 kcal/mol
4. O.O=C=C(S)NCCO; reaction energy 40.8 ± 0.6 kcal/mol
5. C=CNC(S)C(=O)O.O; reaction energy 10.9 ± 0.6 kcal/mol

Reactions of N#CC1=CC(=O)C=CC1=O.c1ccncc1
1. N#C[C@]12C(=O)C=CC(=O)[C@H]1[C@@H]1C=C[C@H]2N=C1; reaction energy 0.3 ± 1.1 kcal/mol
2. O=C1C=CC(=O)[C@H]2C1=C=N[C@H]1C=CN=C[C@@H]21; reaction energy 44.9 ± 1.2 kcal/mol

Reactions of BO.O=C1C=CC(=O)C(B(O)O)=C1
1. O=C1C=CC(OBO)C=C1B(O)O; reaction energy -49.3 ± 0.9 kcal/mol
2. O=C1C=CC(OBO)C(B(O)O)=C1; reaction energy -44.5 ± 0.9 kcal/mol
3. O=C1CC(BO)C(=O)C=C1B(O)O; reaction energy -32.8 ± 0.9 kcal/mol
4. O=C1C=CC(OBO)=CC1B(O)O; reaction energy -49.3 ± 0.9 kcal/mol
5. BOC1(B(O)O)CC(=O)C=CC1=O; reaction energy 0.1 ± 0.9 kcal/mol

Reactions of O=NC(Cl)C1CC1
1. O=NCC/C=C\Cl; reaction energy -6.2 ± 0.5 kcal/mol
2. Cl[C@H]1[C@H]2CCON12; reaction energy -5.4 ± 0.5 kcal/mol
3. O/N=C(/Cl)C1CC1; reaction energy -17.6 ± 0.5 kcal/mol
4. O=N/C=C/CCCl; reaction energy -10.3 ± 0.5 kcal/mol
5. C/C=C\C(Cl)N=O; reaction energy -5.5 ± 0.5 kcal/mol
6. C=C(C)C(Cl)N=O; reaction energy -7.1 ± 0.5 kcal/mol

Reactions of COB1C=C1C.N/N=C1/CSN1
1. COB1[C@H](C)[C@H]1[C@]1(N=N)CSN1; reaction energy -6.6 ± 0.8 kcal/mol
2. COB1[C@H](C)[C@H]1N/N=C1/CSN1; reaction energy -7.2 ± 0.8 kcal/mol

Reactions of C=NOC(C)N(C)N
1. C=CN(C)N.CN=O; reaction energy 31.6 ± 0.6 kcal/mol